Calculated start, saddle point and product (electronic energies, gas phase; ±2 kJ/mol)

CP(C)(=O)/C=C/CO → CP(C)(O)=CC1CO1

19
reactant, positions in Å
C -0.497 0.501 -0.338
C -1.221 -0.535 0.097
P 1.284 0.527 -0.553
C 1.863 1.724 0.661
C 1.887 -1.059 0.049
O 1.687 0.843 -1.938
C -2.716 -0.531 0.164
O -3.271 -1.577 -0.618
H -1.006 1.408 -0.654
H -0.744 -1.463 0.391
H 1.457 2.703 0.413
H 2.950 1.777 0.607
H 1.558 1.448 1.669
H 1.508 -1.858 -0.585
H 1.600 -1.240 1.083
H 2.973 -1.045 -0.027
H -3.052 -0.721 1.182
H -3.103 0.445 -0.145
H -2.988 -1.448 -1.525

19
transition state, 186 kJ/mol above the reactant
C -0.696 0.302 0.831
C -1.416 -0.876 0.527
P 0.736 0.366 -0.084
C 1.552 1.950 0.009
C 1.934 -0.886 0.367
O 0.420 0.126 -1.615
C -2.729 -0.869 -0.122
O -1.872 -1.082 -1.212
H -1.258 1.231 0.789
H -0.996 -1.857 0.698
H 0.835 2.729 -0.243
H 2.373 1.979 -0.705
H 1.930 2.114 1.015
H 1.445 -1.858 0.364
H 2.330 -0.686 1.361
H 2.741 -0.899 -0.364
H -3.404 -1.702 0.078
H -3.249 0.089 -0.113
H -0.506 -0.273 -1.648

19
product, 175 kJ/mol relative to the reactant
C -0.679 0.293 0.715
C -1.442 -0.942 0.485
P 0.738 0.399 -0.154
C 1.553 1.979 0.025
C 1.931 -0.882 0.248
O 0.599 0.221 -1.757
C -2.841 -0.918 0.072
O -1.871 -1.239 -0.924
H -1.240 1.217 0.785
H -1.099 -1.863 0.942
H 0.833 2.771 -0.167
H 2.362 2.052 -0.700
H 1.948 2.083 1.033
H 1.439 -1.850 0.162
H 2.292 -0.754 1.264
H 2.760 -0.852 -0.457
H -3.504 -1.732 0.338
H -3.317 0.049 -0.048
H -0.290 -0.130 -1.928

Changing bonds at start, saddle and product (Å; atoms numbered as listed): O8-H19 0.96, 1.65, 2.18; C2-O8 2.41, 1.81, 1.50; O6-H19 5.22, 1.01, 0.97


CN(C)C(CN)CCN → C=CC(CN)N(C)C.N (loss of ammonia)

26
reactant, positions in Å
C -0.633 -0.246 -0.918
C 0.083 -0.015 0.424
C -0.828 -0.432 1.574
N -2.081 0.320 1.512
C -1.048 1.039 -1.611
N -1.826 0.731 -2.810
N 1.359 -0.740 0.446
C 2.294 -0.126 -0.483
C 1.976 -0.758 1.764
H -1.521 -0.866 -0.773
H 0.015 -0.825 -1.576
H 0.271 1.068 0.546
H -0.958 -1.521 1.534
H -0.366 -0.186 2.528
H -2.657 -0.002 0.745
H -2.617 0.166 2.355
H -1.675 1.625 -0.938
H -0.150 1.639 -1.810
H -1.260 0.211 -3.467
H -2.108 1.581 -3.280
H 1.881 -0.099 -1.488
H 2.545 0.907 -0.192
H 3.213 -0.709 -0.511
H 2.963 -1.210 1.679
H 2.099 0.252 2.186
H 1.396 -1.359 2.458

26
transition state, 287 kJ/mol above the reactant
C -0.451 -0.348 -0.965
C 0.048 -0.060 0.436
C -0.886 -0.659 1.491
N -2.237 -0.134 1.306
C -0.432 0.776 -1.951
N -1.911 0.771 -2.428
N 1.425 -0.556 0.637
C 2.346 0.133 -0.246
C 1.900 -0.414 2.004
H -2.025 -0.051 -1.635
H 0.002 -1.260 -1.354
H 0.026 1.036 0.600
H -0.823 -1.753 1.421
H -0.566 -0.365 2.489
H -2.575 -0.472 0.414
H -2.848 -0.500 2.024
H -0.249 1.752 -1.503
H 0.177 0.667 -2.851
H -2.037 0.469 -3.391
H -2.425 1.633 -2.263
H 2.046 -0.004 -1.283
H 2.392 1.217 -0.037
H 3.347 -0.278 -0.121
H 2.950 -0.700 2.042
H 1.815 0.619 2.378
H 1.355 -1.072 2.676

26
product, 41 kJ/mol relative to the reactant
C -0.001 -0.441 -0.679
C 0.486 -0.089 0.696
C -0.414 -0.777 1.725
N -1.787 -0.306 1.576
C -0.686 0.380 -1.473
N -3.402 0.909 -3.743
N 1.882 -0.508 0.846
C 2.721 0.165 -0.134
C 2.401 -0.228 2.176
H -4.239 0.457 -3.398
H 0.204 -1.460 -0.993
H 0.385 1.000 0.841
H -0.290 -1.860 1.612
H -0.093 -0.509 2.731
H -2.150 -0.574 0.670
H -2.378 -0.730 2.275
H -0.890 1.399 -1.164
H -1.065 0.066 -2.436
H -3.667 1.413 -4.578
H -3.145 1.602 -3.054
H 2.388 -0.067 -1.142
H 2.703 1.259 -0.012
H 3.748 -0.177 -0.021
H 3.464 -0.460 2.192
H 2.276 0.829 2.459
H 1.916 -0.848 2.925

Changing bonds at start, saddle and product (Å; atoms numbered as listed): C1-H10 1.09, 1.74, 5.11; C5-N6 1.46, 1.55, 3.58; N6-H10 2.61, 1.15, 1.01